Loss of acetaldehyde, calculated (gas phase, no zero-point energy; products apart; closed-shell steps only)

(reaction energy, barrier; kJ/mol)
C=C=CN(C#N)OCC | C=C/C=N/C#N.CC=O | -222 ± 3 | 107 ± 3
C=C=CN(C#N)OCC | C=C=CN=C=N.CC=O | -120 ± 3 | 131 ± 3
C=C=C(Br)CC(C)O | C=CC(=C)Br.CC=O | 7 ± 2 | 177 ± 2
C[C@@H](O)N1CO[C@@H]1C=O | CC=O.O=CC1NCO1 | 62 ± 3 | 197 ± 3
C=C(C)/C=C/C(C)(C)OCC | C=C(C)CC=C(C)C.CC=O | 39 ± 2 | 203 ± 2
C=C1[C@@H](C)[C@H]1OCC | CC1=CC1C.CC=O | 58 ± 1 | 244 ± 1
CC(=O)SC(C)=C=O | C=C1SC1=O.CC=O | 164 ± 2 | 273 ± 2
C=CCC#CC(C)O | C#CCC=C.CC=O | 63 ± 1 | 340 ± 1
CC(C)=C(CCl)C(C)O | CC(C)=CCCl.CC=O | 57 ± 3 | 350 ± 3
CC(=S)CC(C)O | CC(C)=S.CC=O | 59 ± 2 | 368 ± 2